Calculated reactions, lowest barriers found (gas phase, electronic energies; products apart, ions in contact; from a machine-learned potential, ±0.5 kcal/mol)

Start: N=C(O)CCCN
- NCCCC(N)=O: energy change -13 kcal/mol; activation energy 35 kcal/mol  ([1,3] hydrogen shift)
- N=C1CCCN1.O: energy change +2 kcal/mol; activation energy 49 kcal/mol  (loss of water)
- N#CCCCN.O: energy change +7 kcal/mol; activation energy 65 kcal/mol  (loss of water)
- CCCN.N=C=O: energy change +5 kcal/mol; activation energy 66 kcal/mol  (loss of isocyanic acid)
- C=CCC(=N)O.N: energy change +14 kcal/mol; activation energy 71 kcal/mol  (loss of ammonia)
- N=C=CCCN.O: energy change +35 kcal/mol; activation energy 88 kcal/mol  (loss of water)
- C=N.CCC(=N)O: energy change +21 kcal/mol; activation energy 109 kcal/mol

---

Start: CN1CC(=N)COC1(C)N
- CC(=N)N(C)CC(=N)CO: energy change -2 kcal/mol; activation energy 37 kcal/mol
- CNCC(=N)COC(C)=N: energy change +4 kcal/mol; activation energy 55 kcal/mol
- CN1CC(N)=COC1(C)N: energy change +1 kcal/mol; activation energy 71 kcal/mol  ([1,3] hydrogen shift)
- COC(C)(N)N(C)CC#N: energy change +6 kcal/mol; activation energy 102 kcal/mol

---

Start: CNSS/C(=C(\C)F)C(C)C
- C/N=S1\SC1(C(C)C)C(C)F: energy change +25 kcal/mol; activation energy 41 kcal/mol

---

Start: CNC(Br)C(C)C
- C/[NH+]=C\C(C)C.[Br-]: energy change +9 kcal/mol; activation energy 17 kcal/mol  (dissociation)
- C[NH2+]C=C(C)C.[Br-]: energy change +12 kcal/mol; activation energy 77 kcal/mol  (loss of bromide)
- C/C=C/NC.CBr: energy change +30 kcal/mol; activation energy 82 kcal/mol  (loss of bromomethane)